Isomers, calculated energies in kcal/mol (gas phase, electronic energies; best shapes found; ±0.6 kcal/mol)

NC(=S)Cc1ccco1  0.0
NC(=S)/C=C1/C=CCO1  8.2
N/C(S)=C\c1ccco1  10.9
N=C(S)Cc1ccco1  11.5
N/C(S)=C/c1ccco1  14.4
N=C1CC2=CCC(O2)S1  36.2
N=C([S-])CC1=CCC=[O+]1  77.4

CSCC(N)=S  0.0
CSCC(=N)S  11.5
CS/C=C(\N)S  14.9
CS/C=C(\[NH3+])[S-]  35.2

C[C@H]1O[C@H](C)[C@@H](C)[SiH2]1  0.0
C[C@@H]1O[C@H](C)[SiH2][C@@H]1C  0.2
C[C@@H]1CCO[C@H](C)[SiH2]1  0.3
C=C[C@@H](C)[SiH2][C@@H](C)O  10.9

C=C1C[C@@H](C)S[C@H]1Cl  0.0
C/C(=C\Cl)CCC=S  16.2
C=CSC(Cl)C(=C)C  20.6